Loss of propene, calculated (electronic energies, gas phase; products apart; closed-shell steps only; ±0.6 kcal/mol)

(reaction energy, barrier; kcal/mol)
C#CC(=S)OCCC>>C#CC(=O)S.C=CC  15.4  46.7
CCCC(C)(F)C#COC>>C=CC.COC=C=C(C)F  21.4  54.1
CCCOC(=O)[SiH3]>>C=CC.O=C(O)[SiH3]  15.9  54.6
C=C(C)N(CC)CCC>>C=CC.CCN=C(C)C  13.4  55.2
CCCC/C(Cl)=N/C>>C=C(Cl)NC.C=CC  35.8  61.2
[BH3-][OH+]CCC>>C=CC.[BH3-][OH2+]  17.1  61.6
CCCC/C=N\CC>>C=CC.C=CNCC  23.6  63.6
C=C(C)N(CC)CCC>>C=C(C)NCC.C=CC  15.9  76.8
C=C(C)[C@H](O)[C@H](C)CCN>>C=CC.CC(C=O)CCN  13.9  91.0
C=C(C)[C@H](O)[C@H](C)CCN>>C/C(=C/O)CCN.C=CC  17.4  113.8